Lowest calculated barriers found (gas phase, no zero-point energy; reactants and products apart; closed-shell steps only; ±0.7 kcal/mol)

Start: C#CC(N)(CCC)NO

| product | barrier (kcal/mol) | reaction energy (kcal/mol) | kind |
|---|---|---|---|
| C#C.CCCC(=N)NO | 62.2 | 12.1 | loss of acetylene |
| C=C1NC1(CCC)NO | 88.0 | 3.8 |  |

Start: CNCC(=O)C(F)C(C)=N

| product | barrier (kcal/mol) | reaction energy (kcal/mol) | kind |
|---|---|---|---|
| CC#N.CNC/C(O)=C\F | 40.4 | 16.9 |  |
| CC#N.CNC/C(O)=C/F | 43.5 | 15.7 |  |
| CN1CC(=O)[C@@H](F)[C@@]1(C)N | 48.0 | -9.7 |  |
| C=C(O)C(F)C(C)=N.C=N | 65.8 | 25.6 |  |
| C=C1N[C@@](O)(CNC)[C@@H]1F | 66.3 | 16.1 |  |
| CN/C=C(/O)C(F)C(C)=N | 69.8 | 10.1 | [1,3] hydrogen shift |
| CNC/C(O)=C(\F)C(C)=N | 70.4 | 2.0 | [1,3] hydrogen shift |
| C.CNCC(=O)C(F)C#N | 104.4 | 13.4 | loss of methane |

Start: CP(C)C1=CC(=O)C=CC1([O-])CC#N

| product | barrier (kcal/mol) | reaction energy (kcal/mol) | kind |
|---|---|---|---|
| CP(C)C1=CC([O-])=CC(CC#N)C1=O | 11.6 | -8.8 | [1,2] shift of a group |
| CP(C)C1(CC#N)C=C([O-])C=CC1=O | 11.6 | -9.7 | [1,2] shift of a group |

Start: CONC(C#CS)OC

| product | barrier (kcal/mol) | reaction energy (kcal/mol) | kind |
|---|---|---|---|
| CONC(C=C=S)OC | 45.5 | -15.7 |  |
| C=O.CONC=C=CS | 45.7 | 10.4 | loss of formaldehyde |
| CO.COC(=N)C#CS | 65.4 | -34.2 | loss of methanol |

Start: CSC1C=CC(S(C)=O)C=C1

| product | barrier (kcal/mol) | reaction energy (kcal/mol) | kind |
|---|---|---|---|
| C=S=O.CSC1C=CC=CC1 | 39.2 | 17.4 |  |
| C=S.CS(=O)C1C=CC=CC1 | 43.1 | 27.8 |  |
| CSC1C=C[C-]([S+](C)O)C=C1 | 48.1 | 17.1 | [1,3] hydrogen shift |
| [CH2-][S+](O)C1C=CC(SC)C=C1 | 53.9 | 27.6 | [1,3] hydrogen shift |
| CSC1C2C=C(S(C)=O)CC21 | 66.0 | 12.7 |  |
| C=C(/C=C\C(C=O)SC)SC | 105.9 | 0.7 |  |

Start: C[SiH](Br)C#N.Cc1cnc(=O)oc1

| product | barrier (kcal/mol) | reaction energy (kcal/mol) | kind |
|---|---|---|---|
| CC1=CN([Si](C)(Br)C#N)C(=O)OC1 | 33.3 | -45.7 | addition |
| C=C1C=NC(=O)O[C@@H]1C(=N)[Si@H](C)Br | 39.3 | 9.5 | addition |
| C=C1C=NC(=O)O[C@@H]1/N=C/[Si@H](C)Br | 44.6 | 15.2 | addition |
| CC1=COC(O)(N=C=[Si](C)Br)N=C1 | 51.6 | 47.4 | addition |
| CC1=COC(O[Si](C)(Br)C#N)=NC1 | 56.8 | -40.5 | addition |
| CC1=C=NC(=O)O[C@@H]1C(=N)[Si@H](C)Br | 83.2 | 46.5 | addition |

Start: N/[N+]([O-])=C/CC=O

| product | barrier (kcal/mol) | reaction energy (kcal/mol) | kind |
|---|---|---|---|
| N=[N+](O)[CH-]CC=O | 38.6 | 17.4 | [1,3] hydrogen shift |

Start: CCN(C)C(C)(N)SC

| product | barrier (kcal/mol) | reaction energy (kcal/mol) | kind |
|---|---|---|---|
| CCN(C)SC(C)(C)N | 74.4 | -1.1 |  |